Calculated reactions and barriers (gas phase, electronic energies; relative to separate molecules; ±2 kJ/mol)

COCC1=[CH:1][CH2:2]1.[CH:3]#[N:4] → COCC1=[CH:2][CH:1]1[CH:3]=[NH:4] (addition): broken C2-H5; formed C1-C3, H5-N4; ΔE = -52 kJ/mol; activation energy 122 kJ/mol

CO[CH2:2]C1=[CH:1]C1.[CH:3]#[N:4] → CO/[CH:2]=C1\C[CH:1]1[CH:3]=[NH:4] (addition): broken C2-H5; formed C1-C3, H5-N4; ΔE = -119 kJ/mol; activation energy 125 kJ/mol

COCC1=[CH:1][CH2:2]1.[CH:3]#[N:4] → COCC1=[CH:2][CH:1]1[N:4]=[CH2:3] (addition): broken C2-H5; formed C1-N4, H5-C3; ΔE = -26 kJ/mol; activation energy 172 kJ/mol

COC[C:1]1=C[CH2:2]1.[CH:3]#[N:4] → COC[C:1]1([N:4]=[CH2:3])C=[CH:2]1 (addition): broken C2-H5; formed C1-N4, H5-C3; ΔE = -18 kJ/mol; activation energy 173 kJ/mol

COC[C:2]1=[CH:1][CH2:3]1.[CH:4]#[N:5] → COC[C:2](=[C:1]=[CH2:3])[CH:4]=[NH:5] (two become one): broken C1-H6, C2-C3; formed C2-C4, H6-N5; ΔE = -139 kJ/mol; activation energy 329 kJ/mol